Easiest reactions found, calculated (gas phase, no zero-point energy; products apart; ±3 kJ/mol)

reaction, reaction energy, barrier (kJ/mol)
N/N=C(\Cl)C=O>>Cl.N=[N+]=C=C[O-]  198  216
N/N=C(\Cl)C=O>>NN[C]Cl.[C-]#[O+]  161  277
N/N=C(\Cl)C=O>>N=N/C(Cl)=C/O  58  370
C=C(F)C(=C)C(C)(C)/N=C/C>>C=C=C(F)CC(C)N=C(C)C  57  179
C=C(F)C(=C)C(C)(C)/N=C/C>>C=C(F)C(C)=C(C)C.CC#N  -8  180
C=C(F)C(=C)C(C)(C)/N=C/C>>CC1CC(F)=C2CN1C2(C)C  175  270